Loss of hydrogen, calculated (gas phase, no zero-point energy; products apart, ions in contact; closed-shell steps only)

(barrier, reaction energy; kJ/mol)
C[BH2-][NH2+]C(C)=O | CBNC(C)=O.[H][H] | 126 ± 2 | -49 ± 2
[BH3-][N+](=C)CCO | BN1CCOC1.[H][H] | 149 ± 2 | -3 ± 2
C[BH-](C)/[NH+]=C/[SiH3] | CB(C)/N=C\[SiH3].[H][H] | 187 ± 2 | 14 ± 2
NC(N)(O)C(CO)C[SiH3] | N[C@]1(O)N[SiH2]C[C@H]1CO.[H][H] | 222 ± 3 | -11 ± 3
OCC1=C(O)C1 | O=C1C/C1=C\O.[H][H] | 232 ± 1 | 65 ± 1
[BH3-][N+](=C)CCO | C=[N+]1[BH2-]OCC1.[H][H] | 282 ± 2 | 22 ± 2
CN[C@](C)(N[SiH3])[C@H](C)Br | CN[C@]1(C)N[SiH2]C[C@@H]1Br.[H][H] | 305 ± 3 | 55 ± 3
OCC1=C(O)C1 | O=C1C=C1CO.[H][H] | 309 ± 1 | 66 ± 1
CS[SiH2]Cl | Cl[SiH]1CS1.[H][H] | 324 ± 1 | 136 ± 1
C[BH-](C)/[NH+]=C/[SiH3] | C[BH-](C)[N+]1=C[SiH2]1.[H][H] | 343 ± 2 | 174 ± 2
CC(C)(C)C(C=[NH2+])CCl | CC[C+](C)C(C=N)CCl.[H][H] | 364 ± 3 | 277 ± 3
C[NH+](C)C(C)(C)CO | C[NH+](C)C(C)(C)C=O.[H][H] | 398 ± 2 | 128 ± 2